Computed reactions and their energies (gas phase, no zero-point energy; relative to the pair in contact; products in contact; machine-learned potential)

CCl.[BH4-]

| product | reaction energy (kJ/mol) | kind |
|---|---|---|
| B.C.[Cl-] | -53 ± 1 | loss of chloride |

N#CCCCl.[BH4-]

| product | reaction energy (kJ/mol) | kind |
|---|---|---|
| B.CCC#N.[Cl-] | -46 ± 2 | loss of chloride |
| B.CCCl.[C-]#N | 109 ± 2 | loss of cyanide |
| C=C.[BH3-][N+]#C.[Cl-] | -71 ± 2 | loss of chloride |

FC(F)CCl.[BH4-]

| product | reaction energy (kJ/mol) | kind |
|---|---|---|
| B.CC(F)F.[Cl-] | -30 ± 2 | loss of chloride |
| CC(F)F.[BH3-]Cl | -184 ± 2 |  |
| F.F/C=C/Cl.[BH4-] | 59 ± 2 | loss of hydrogen fluoride |
| BF.C=CF.[Cl-].[H][H] | -89 ± 2 |  |

CC(=O)CCl.[BH4-]

| product | reaction energy (kJ/mol) | kind |
|---|---|---|
| B.CC(C)=O.[Cl-] | -61 ± 2 | loss of chloride |
| [BH3-]C(C)(O)CCl | -75 ± 2 | addition |
| CCl.[BH3-]C(C)=O | -49 ± 2 |  |
| C.[BH3-]C(=O)CCl | -57 ± 2 |  |
| BOC(=C)C.[Cl-].[H][H] | -111 ± 2 | loss of hydrogen |

CP(C)CCl.[BH4-]

| product | reaction energy (kJ/mol) | kind |
|---|---|---|
| B.CP(C)C.[Cl-] | -56 ± 2 | loss of chloride |
| B.C.C=PC.[Cl-] | 41 ± 2 |  |

O=CCCl.[BH4-]

| product | reaction energy (kJ/mol) | kind |
|---|---|---|
| B.CC=O.[Cl-] | -58 ± 1 | loss of chloride |
| [BH3-]C(O)CCl | -93 ± 2 | addition |
| CCl.[BH3-]C=O | -57 ± 1 |  |
| BOC=C.[Cl-].[H][H] | -127 ± 1 | loss of hydrogen |